Calculated reactions, lowest barriers found (electronic energies, gas phase; reactants and products apart)

# CC/C=C(\[C@H](C)Cl)[C@H](C)OC
1. C/C=C(/CCC)C(C)Cl.C=O; Ea = 202 ± 3 kJ/mol   energy change +47 ± 3 kJ/mol
2. C/C=C(\CCC)C(C)Cl.C=O; Ea = 207 ± 3 kJ/mol   energy change +45 ± 3 kJ/mol


# C=NC/C=C/N.CN1OC1(F)S
1. C=NC[C@H]1[C@H](N)O[C@](F)(S)N1C; Ea = 91 ± 9 kJ/mol   energy change -315 ± 4 kJ/mol